Isomers, calculated energies in kcal/mol (electronic energies, gas phase; best shapes found; from a machine-learned potential, ±0.6 kcal/mol)

CC1=CCNC(C)S1  0.0
C/C=C\CNC(C)=S  3.5
C/C=N/CCC(C)=S  12.2
C/C=N\CCC(C)=S  15.7
C/C=N/C/C=C(/C)S  15.8
C/C=N\C/C=C(/C)S  19.1
C=CS/C(C)=C\CN  22.4

NC[Si]1(F)CCC1  0.0
C=C[SiH](CN)CF  60.0
NC[Si]1(CF)CC1  69.0
CC/[Si](=C\N)CF  78.0

C=CCCC(=O)/N=C/C  0.0
C=CCCC(=O)C(C)=N  1.2
CC1=N[C@@]12CC[C@@H](C)O2  16.5
C=CCCC1(O)N=C1C  29.9

CC1(N)CCBO1  0.0
CC(=N)CCBO  5.1
C=C(N)CCBO  11.7
CCBOC(C)=N  12.7

C=C(OC)C(=C)C(O)N=N  0.0
C=C1[C@@H](N=N)O[C@]1(C)OC  8.0
C=C=C(CN/N=C\O)OC  9.3

C[C@@]12CCC[C@@H]1N[C@H](Cl)C2=S  0.0
C[C@@H]1N2CC[C@@]1(C)C(=S)[C@H]2Cl  13.3
C=C[C@@]1(C)CCN[C@H](Cl)C1=S  19.4
C=CC(C)(C)C(=S)C(Cl)N=C  40.7

C/C(C#N)=C\BN  0.0
CC1(C#N)BNC1  16.5
CC1(C#N)[BH-]2[NH2+]C21  49.9

C=CNC(=S)C(C)=O  0.0
C=C1OCCNC1=S  8.6
C=C1OCCN=C1S  16.8
C=COC(=C)C(=N)S  33.2
C#CC(=S)NCCO  36.3
C=NC(=S)C(=C)OC  36.7
CC1=[O+]CCN=C1[S-]  37.3

FC1NNCS1  0.0
FCNNC=S  2.4
F/C=N\NCS  7.7
F/C=N/NCS  11.8
C=NNC(F)S  12.3
F/C=[NH+]/[N-]CS  39.8

CC(=S)SCCCl  0.0
CC(=S)C(S)CCl  6.1
C[C@@]1(S)S[C@H]1CCl  7.4